Reactions found by calculation (gas phase, no zero-point energy; reactants and products apart; closed-shell steps only; machine-learned potential)

reactant: C[N:1](C=[NH:2])[CH2:3][OH:4]
product: C/[N:1]=C/[NH2:2].[CH2:3]=[O:4]
bonds: broken N1–C3, O4–H5; formed N2–H5
barrier: 90 ± 2 kJ/mol
reaction energy: 88 ± 2 kJ/mol

reactant: C[N:1](CO)[CH:2]=[NH:3]
product: C[NH:1]CO.[CH:2]#[N:3]
bonds: broken N1–C2, N3–H4; formed N1–H4
barrier: 288 ± 2 kJ/mol
reaction energy: 84 ± 2 kJ/mol

reactant: C[N:1]([CH:2]=N)[CH2:3][OH:4]
product: C[N:1]=[CH2:3].N=[CH:2][OH:4]
bonds: broken N1–C2, C3–O4; formed C2–O4
barrier: 291 ± 2 kJ/mol
reaction energy: 84 ± 2 kJ/mol

reactant: C[N:1](C=[NH:2])[CH2:3]O
product: C/[N:1]=C/[NH:2][CH2:3]O
bonds: broken N1–C3; formed N2–C3
barrier: 305 ± 2 kJ/mol
reaction energy: 20 ± 2 kJ/mol

reactant: C[C@@H](O)[C@H](C)[C@H:1]([CH3:2])[Cl:3]
product: C[C@@H](O)[C@H](C)[CH:1]=[CH2:2].[ClH:3]
bonds: broken C1–Cl3, C2–H4; formed Cl3–H4
barrier: 235 ± 2 kJ/mol
reaction energy: 91 ± 2 kJ/mol

reactant: C[C@H](Cl)[C@@H:3](C)[C@@H:1](C)[OH:2]
product: CC(Cl)/[C:3](C)=[CH:1]\C.[OH2:2]
bonds: broken C1–O2, C3–H4; formed O2–H4
barrier: 315 ± 2 kJ/mol
reaction energy: 53 ± 2 kJ/mol

reactant: C[C@H](Cl)[C@@H](C)[C@@H:2]([CH3:1])[OH:3]
product: C[C@H](Cl)[C@@H](C)[CH:2]=[O:3].[CH4:1]
bonds: broken C1–C2, O3–H4; formed C1–H4
barrier: 376 ± 3 kJ/mol
reaction energy: 50 ± 2 kJ/mol

reactant: C[C@H](Cl)[C@@H:3](C)[C@@H:1](C)[OH:2]
product: CC(Cl)[CH2:3]C.C[CH:1]=[O:2]
bonds: broken C1–C3, O2–H4; formed C3–H4
barrier: 386 ± 2 kJ/mol
reaction energy: 56 ± 2 kJ/mol

reactant: C[C@H](Cl)[C@@H:3](C)[C@H:2](O)[CH3:1]
product: CC(Cl)[CH2:3]C.O[CH:2]=[CH2:1]
bonds: broken C1–H4, C2–C3; formed C3–H4
barrier: 467 ± 3 kJ/mol
reaction energy: 94 ± 2 kJ/mol

reactant: C[NH+]1[BH2-][C:3](=[O:4])C1.O=NC/[CH:2]=N/[CH3:1]
product: C[NH+]1[BH2-][CH:3]([O:4][CH:2](CN=O)N=[CH2:1])C1
bonds: broken C1–H5; formed C2–O4, H5–C3
barrier: 165 ± 4 kJ/mol
reaction energy: -23 ± 4 kJ/mol

reactant: CC/C(C=[CH2:1])=[C:2](/F)Br
product: CCC1=C[CH2:1][C:2]1(F)Br
bonds: formed C1–C2
barrier: 195 ± 2 kJ/mol
reaction energy: 10 ± 2 kJ/mol

reactant: F/C(Br)=[C:2](\C=[CH2:1])[CH2:3][CH3:4]
product: FC(Br)=[C:2]=C[CH3:1].[CH2:3]=[CH2:4]
bonds: broken C2–C3, C4–H5; formed C1–H5
barrier: 309 ± 2 kJ/mol
reaction energy: 191 ± 2 kJ/mol

reactant: F/C(Br)=C(/C[CH3:3])[CH:2]=[CH2:1]
product: FC(Br)=C1C[CH2:3][CH2:1][CH2:2]1
bonds: broken C3–H4; formed C1–C3, C2–H4
barrier: 440 ± 2 kJ/mol
reaction energy: -59 ± 2 kJ/mol

reactant: C=C[C:3](OC(C)C)([C:2]#[CH:1])[Br:4]
product: C=C[C:3]1(OC(C)C)[CH:1]=[C:2]1[Br:4]
bonds: broken C3–Br4; formed C1–C3, C2–Br4
barrier: 142 ± 3 kJ/mol
reaction energy: 64 ± 3 kJ/mol

reactant: C#C[C:1](OC(C)C)([Br:2])[CH:3]=C
product: C#C[C:1](OC(C)C)=[C:3]=C.[BrH:2]
bonds: broken C1–Br2, C3–H4; formed Br2–H4
barrier: 177 ± 3 kJ/mol
reaction energy: 126 ± 3 kJ/mol

reactant: C=C[C:2](Br)(C#[CH:1])[O:3][CH:4](C)C
product: C=C[C:2](Br)=C=[CH2:1].C[C:4](C)=[O:3]
bonds: broken C2–O3, C4–H5; formed C1–H5
barrier: 200 ± 3 kJ/mol
reaction energy: -11 ± 3 kJ/mol

reactant: CC(C)O[C:2](Br)(C#[CH:1])[CH:3]=[CH2:4]
product: CC(C)O[C:2](Br)=C=[CH2:1].[CH:3]#[CH:4]
bonds: broken C2–C3, C4–H5; formed C1–H5
barrier: 297 ± 3 kJ/mol
reaction energy: 167 ± 3 kJ/mol

reactant: C=CC(Br)(OC(C)[CH3:3])[C:2]#[CH:1]
product: C=C[C@@]1(Br)O[C@@H](C)[CH2:3][C:2]1=[CH2:1]
bonds: broken C3–H4; formed C1–H4, C2–C3
barrier: 320 ± 9 kJ/mol
reaction energy: -154 ± 3 kJ/mol

reactant: C=CC(Br)(O[CH:3](C)[CH3:4])[C:2]#[CH:1]
product: C=C[C@@]1(Br)O[C@@H:3](C)/[C:2]1=[CH:1]/[CH3:4]
bonds: broken C3–C4; formed C1–C4, C2–C3
barrier: 368 ± 3 kJ/mol
reaction energy: -78 ± 3 kJ/mol

reactant: C=C[C@](Br)(ON)[C@H:1]([OH:2])[Cl:3]
product: C=CC(Br)(ON)[CH:1]=[O:2].[ClH:3]
bonds: broken C1–Cl3, O2–H4; formed Cl3–H4
barrier: 187 ± 3 kJ/mol
reaction energy: 55 ± 3 kJ/mol

reactant: O[C@H](Cl)[C@:2](Br)(C=[CH2:1])[O:3][NH2:4]
product: OC(Cl)/[C:2](Br)=C/[CH3:1].[O:3]=[NH:4]
bonds: broken C2–O3, N4–H5; formed C1–H5
barrier: 199 ± 3 kJ/mol
reaction energy: 104 ± 3 kJ/mol

reactant: O[C@H](Cl)[C@:2](Br)(C=[CH2:1])[O:3][NH2:4]
product: OC(Cl)/[C:2](Br)=C\[CH3:1].[O:3]=[NH:4]
bonds: broken C2–O3, N4–H5; formed C1–H5
barrier: 208 ± 3 kJ/mol
reaction energy: 112 ± 3 kJ/mol

reactant: CO[CH:1](C1=[CH:4]B1C)[S:2][CH3:3]
product: CO/[CH:1]=C1\B(C)[CH2:4]1.[S:2]=[CH2:3]
bonds: broken C1–S2, C3–H5; formed C4–H5
barrier: 209 ± 3 kJ/mol
reaction energy: 158 ± 3 kJ/mol

reactant: CS[CH:3](C1=[CH:4]B1C)[O:2][CH3:1]
product: C/[S+]=[CH:3]/C1=[B-](C)[CH2:4]1.[CH2:1]=[O:2]
bonds: broken C1–H5, O2–C3; formed C4–H5
barrier: 232 ± 3 kJ/mol
reaction energy: 107 ± 3 kJ/mol

reactant: CS[CH:2]([O:1]C)[C:3]1=C[B:4]1C
product: CS[CH:2]=[C:3]=C[B:4](C)[O:1]C
bonds: broken O1–C2, C3–B4; formed O1–B4
barrier: 244 ± 3 kJ/mol
reaction energy: -161 ± 3 kJ/mol

reactant: COC(SC)C1=[CH:1][B:2]1[CH3:3]
product: COC(SC)C(=[CH2:1])[B:2]=[CH2:3]
bonds: broken C1–B2, C3–H4; formed C1–H4
barrier: 307 ± 3 kJ/mol
reaction energy: 76 ± 3 kJ/mol

reactant: CC1=C(C)[NH:4][CH2:3][CH2:2][O:1]1
product: CC(C(C)=[NH:4])=[O:1].[CH2:2]=[CH2:3]
bonds: broken O1–C2, C3–N4
barrier: 233 ± 2 kJ/mol
reaction energy: 63 ± 2 kJ/mol

reactant: CC1=C(C)[NH:2]CC[O:1]1
product: CC1=C(C)[N-:2]CC[OH+:1]1
bonds: broken N2–H3; formed O1–H3
barrier: 307 ± 2 kJ/mol
reaction energy: 282 ± 2 kJ/mol

reactant: CC1=C(C)[NH:2]C[CH2:1]O1
product: CC1=C(C)[NH2+:2]C[CH-:1]O1
bonds: broken C1–H3; formed N2–H3
barrier: 328 ± 2 kJ/mol
reaction energy: 291 ± 2 kJ/mol

reactant: CC1=[C:1]([CH3:2])[O:3]CCN1
product: CC(NCC[OH:3])=[C:1]=[CH2:2]
bonds: broken C1–O3, C2–H4; formed O3–H4
barrier: 339 ± 2 kJ/mol
reaction energy: 127 ± 2 kJ/mol

reactant: CC1=[C:1](C)[O:2][CH2:3]CN1
product: C/C(NC[CH:3]=[O:2])=[CH:1]\C
bonds: broken C1–O2, C3–H4; formed C1–H4
barrier: 436 ± 2 kJ/mol
reaction energy: 17 ± 2 kJ/mol

reactant: CC1=C(C)[NH:3][CH2:2][CH2:1]O1
product: C/C(O[CH3:1])=C(\C)[N:3]=[CH2:2]
bonds: broken C1–C2, N3–H4; formed C1–H4
barrier: 452 ± 2 kJ/mol
reaction energy: 99 ± 2 kJ/mol

reactant: CC1=[C:4](C)SC[CH:3]1[CH2:2][CH3:1]
product: CC1=[CH:3]CS[CH:4]1C.[CH2:1]=[CH2:2]
bonds: broken C1–H5, C2–C3; formed C4–H5
barrier: 264 ± 3 kJ/mol
reaction energy: 120 ± 3 kJ/mol

reactant: CC[CH:1]1C(C)=C(C)[S:3][CH2:2]1
product: CC/[C:1](=C(\C)C(C)=[S:3])[CH3:2]
bonds: broken C1–H4, C2–S3; formed C2–H4
barrier: 310 ± 3 kJ/mol
reaction energy: 77 ± 3 kJ/mol

reactant: CCC1C(C)=[C:3](C)[S:2][CH2:1]1
product: CCC(/C(C)=[CH:3]/C)[CH:1]=[S:2]
bonds: broken C1–H4, S2–C3; formed C3–H4
barrier: 370 ± 9 kJ/mol
reaction energy: 94 ± 3 kJ/mol

reactant: CN1C(=C=S)[PH:3]1.CS[c:1]1c(C)ns[cH:2]1
product: CS[C:1]1([P:3]2C(=C=S)N2C)C(C)=NS[CH2:2]1
bonds: broken P3–H4; formed C1–P3, C2–H4
barrier: 151 ± 4 kJ/mol
reaction energy: -39 ± 4 kJ/mol

reactant: CN1C(=C=S)[PH:3]1.CS[c:1]1c(C)ns[cH:2]1
product: CS[C@H:1]1C(C)=NS[C@@H:2]1[P:3]1C(=C=S)N1C
bonds: broken P3–H4; formed C1–H4, C2–P3
barrier: 164 ± 4 kJ/mol
reaction energy: -45 ± 4 kJ/mol

reactant: CN1C(=C=S)[PH:3]1.CSc1cs[n:1][c:2]1C
product: CSC1=CS[N:1]([P:3]2C(=C=S)N2C)[CH:2]1C
bonds: broken P3–H4; formed N1–P3, C2–H4
barrier: 187 ± 4 kJ/mol
reaction energy: -14 ± 4 kJ/mol

reactant: ClC/[N:2]=C1\C=CC=C1[NH2:1]
product: ClC[NH:2]C1=CC=CC1=[NH:1]
bonds: broken N1–H3; formed N2–H3
barrier: 106 ± 3 kJ/mol
reaction energy: -15 ± 3 kJ/mol

reactant: NC1=CC=[CH:1]/C1=N\[CH2:2][Cl:3]
product: NC1=C(N=[CH2:2])[CH:1]([Cl:3])C=C1
bonds: broken C2–Cl3; formed C1–Cl3
barrier: 164 ± 9 kJ/mol
reaction energy: -3 ± 3 kJ/mol

reactant: NC1=CC=[CH:1]/C1=N\[CH2:2]Cl
product: NC1=C(/N=[CH:2]/Cl)[CH2:1]C=C1
bonds: broken C2–H3; formed C1–H3
barrier: 247 ± 3 kJ/mol
reaction energy: -23 ± 3 kJ/mol

reactant: NC1=CC=[CH:1]/C1=[N:2]\CCl
product: NC1=C2[CH:1](C=C1)[N:2]2CCl
bonds: formed C1–N2
barrier: 258 ± 3 kJ/mol
reaction energy: 232 ± 3 kJ/mol

reactant: ClC/N=C1\C=C[CH:2]=C1[NH2:1]
product: ClC/N=C1\C=C[CH2:2]C1=[NH:1]
bonds: broken N1–H3; formed C2–H3
barrier: 305 ± 3 kJ/mol
reaction energy: -12 ± 3 kJ/mol

reactant: NC1=C[CH:1]=C/C1=N\[CH2:2]Cl
product: NC1=C[CH2:1]C=C1/N=[CH:2]\Cl
bonds: broken C2–H3; formed C1–H3
barrier: 368 ± 3 kJ/mol
reaction energy: -14 ± 3 kJ/mol

reactant: CC(=C=O)C/C=C/[C@H:1]1[CH2:2][C@@H:3]1F
product: CC(=C=O)C/C=C/[CH2:1]/[CH:2]=[CH:3]/F
bonds: broken C1–C3, C2–H4; formed C1–H4
barrier: 264 ± 9 kJ/mol
reaction energy: -31 ± 3 kJ/mol

reactant: O=[C:2]=C(C/[CH:3]=[CH:4]/[C@H]1C[C@@H]1F)[CH3:1]
product: O=[C:2]1C(=[CH2:1])C[CH2:3][C@H:4]1[C@H]1C[C@@H]1F
bonds: broken C1–H5; formed C2–C4, C3–H5
barrier: 277 ± 9 kJ/mol
reaction energy: -100 ± 3 kJ/mol

reactant: CC(=C=O)C/C=C/[C@H]1[CH2:1][C@@H:2]1[F:3]
product: CC(=C=O)C/C=C/C1[CH:1]=[CH:2]1.[FH:3]
bonds: broken C1–H4, C2–F3; formed F3–H4
barrier: 329 ± 3 kJ/mol
reaction energy: 143 ± 3 kJ/mol